Calculated reactions (gas phase, electronic energies; relative to the pair in contact; machine-learned potential, ±0.6 kcal/mol)

Reactions of COC(=O)/C=C/CN.[NH4+]
  COC(=O)/C=C/C[NH3+].N   Ea = 4.4 kcal/mol